Partners for COC(=O)/C=C\N: lowest computed barriers found (gas phase, electronic energies; relative to separate molecules; closed-shell steps only; from a machine-learned potential, ±3 kJ/mol)

nitrone: COC(=O)[C@@H]1CN(C)O[C@@H]1N, barrier 62 kJ/mol, ΔE -87 kJ/mol
formic acid: COC(=O)CC(N)OC=O, barrier 78 kJ/mol, ΔE -36 kJ/mol
hydrogen fluoride: CO/C(O)=C/C(N)F, barrier 117 kJ/mol, ΔE 70 kJ/mol
ammonia: CO/C(O)=C/C(N)N, barrier 129 kJ/mol, ΔE 76 kJ/mol
methanethiol: CO/C(O)=C/C(N)SC, barrier 131 kJ/mol, ΔE 59 kJ/mol
cyclopentadiene: COC(=O)CC(N)C1C=CC=C1, barrier 136 kJ/mol, ΔE -48 kJ/mol
phenol: COC(=O)CC(N)Oc1ccccc1, barrier 144 kJ/mol, ΔE -34 kJ/mol
hydroxylamine: COC(=O)CC(N)ON, barrier 171 kJ/mol, ΔE -47 kJ/mol
hydrogen cyanide: CO/C(O)=C/C(N)C#N, barrier 179 kJ/mol, ΔE 33 kJ/mol
methylamine: CNC(N)CC(=O)OC, barrier 190 kJ/mol, ΔE -45 kJ/mol
hydrazine: COC(O)(/C=C\N)NN, barrier 200 kJ/mol, ΔE 30 kJ/mol